[R]C1CO1 with silane: calculated barriers for 12 substituents R (gas phase, electronic energies; relative to separate molecules; closed-shell steps only; lowest routes found)

R = allyl: C=CCC1CO1.[SiH4] → C=CCCCO[SiH3]

| R | barrier (kJ/mol) | reaction energy (kJ/mol) |
|---|---|---|
| methoxy | 154 ± 2 | -250 ± 2 |
| 2-thienyl | 175 ± 3 | -268 ± 3 |
| 4-chlorophenyl | 198 ± 3 | -263 ± 3 |
| vinyl | 198 ± 2 | -261 ± 2 |
| propynyl | 206 ± 3 | -276 ± 2 |
| cyclobutyl | 216 ± 2 | -260 ± 2 |
| allyl | 220 ± 2 | -265 ± 2 |
| oxiranyl | 227 ± 2 | -266 ± 2 |
| carboxymethyl | 228 ± 2 | -269 ± 2 |
| H | 234 ± 1 | -281 ± 1 |
| acetyl | 238 ± 2 | -272 ± 2 |
| trifluoromethyl | 262 ± 2 | -279 ± 2 |